Computed reactions, easiest found (electronic energies, gas phase; reactants and products apart; closed-shell steps only; from a machine-learned potential)

OC(=S)OC1CO1
→ O=CCSC(=O)O: activation energy 22.6 ± 0.5 kcal/mol   energy change -38.4 ± 0.5 kcal/mol
→ O=C(S)OC1CO1: activation energy 26.9 ± 0.5 kcal/mol   energy change -8.7 ± 0.5 kcal/mol  ([1,3] hydrogen shift)
→ O=C=S.O=CCO: activation energy 27.9 ± 0.5 kcal/mol   energy change -30.7 ± 0.5 kcal/mol
→ O=C=S.OC1CO1: activation energy 40.2 ± 0.5 kcal/mol   energy change -12.4 ± 0.5 kcal/mol
→ C=COSC(=O)O: activation energy 44.8 ± 2.1 kcal/mol   energy change -10.1 ± 0.5 kcal/mol
→ O=C(O)SC1CO1: activation energy 45.6 ± 0.5 kcal/mol   energy change -14.6 ± 0.5 kcal/mol  ([1,3] shift of a group)

COCCNN.N=C/C=C/CO
→ COCCN(N)C(CO)CC=N: activation energy 70.2 ± 0.8 kcal/mol   energy change -16.1 ± 0.8 kcal/mol  (addition)